Calculated reactions (gas phase, no zero-point energy; products apart; closed-shell steps only; ±0.6 kcal/mol)

c1cc([CH2:3][N:2]=[CH2:1])[cH:4]cn1>>C1=CC(=[CH2:3])[CH2:4]C=N1.[CH:1]#[N:2]
broken C1–H5, N2–C3; formed C4–H5
ΔE = 30.7 kcal/mol, barrier 60.2 kcal/mol

c1c[c:3]([CH2:2]N=[CH2:1])[cH:4]cn1>>C1=C[C@@H:3]2[CH:2]=N[CH2:1][C@@H:4]2C=N1
broken C2–H5; formed C1–C4, C3–H5
ΔE = 10.4 kcal/mol, barrier 74.7 kcal/mol

c1n[cH:4]cc(C[N:2]=[CH2:1])[cH:3]1>>C1=N[C@H:4]2C=C3C[N:2]([CH2:1]2)[C@H:3]13
formed C1–C4, N2–C3
ΔE = 69.5 kcal/mol, barrier 80.6 kcal/mol

c1n[cH:3]cc(CN=[CH2:1])[cH:2]1>>C1=N[CH2:3]C=C2CN=[CH:1][CH:2]12
broken C1–H4; formed C1–C2, C3–H4
ΔE = 13.4 kcal/mol, barrier 82.5 kcal/mol

C=N[CH2:1]c1ccnc[cH:2]1>>C=N/[CH:1]=C1/C=CN=C[CH2:2]1
broken C1–H3; formed C2–H3
ΔE = 22.9 kcal/mol, barrier 99.6 kcal/mol